Calculated reactions, lowest barriers found (gas phase, electronic energies; reactants and products apart; closed-shell steps only)

{
  "reactant": "C=C1CCN=N1.FP1OC1(F)Br",
  "reactions_kcal_mol": [
    {
      "product": "C=C1CC[N+](C(F)(Br)P([O-])F)=N1",
      "barrier": 28.0,
      "reaction_energy": -19.4,
      "error": 0.8
    }
  ]
}

{
  "reactant": "CB1CC=CCN1",
  "reactions_kcal_mol": [
    {
      "product": "C[BH-]1C=CC2C[NH+]12",
      "barrier": 70.7,
      "reaction_energy": 50.0,
      "error": 0.5
    },
    {
      "product": "C[B-]1=CC=CC[NH2+]1",
      "barrier": 74.8,
      "reaction_energy": 37.5,
      "error": 0.5
    },
    {
      "product": "B1=CC=CCN1.C",
      "barrier": 84.6,
      "reaction_energy": 85.6,
      "error": 0.5,
      "type": "loss of methane"
    },
    {
      "product": "C=CCCN=BC",
      "barrier": 87.5,
      "reaction_energy": 28.6,
      "error": 0.5
    }
  ]
}

{
  "reactant": "C=NC#COCN",
  "reactions_kcal_mol": [
    {
      "product": "C=N.C=NC=C=O",
      "barrier": 21.9,
      "reaction_energy": -10.9,
      "error": 0.5
    },
    {
      "product": "C=NC(=C=O)CN",
      "barrier": 33.8,
      "reaction_energy": -34.0,
      "error": 0.5,
      "type": "[1,3] shift of a group"
    },
    {
      "product": "NCOC12[C]N1C2",
      "barrier": 57.0,
      "reaction_energy": 26.6,
      "error": 0.5
    }
  ]
}

{
  "reactant": "C=C(C)C/C=C(/C)Br",
  "reactions_kcal_mol": [
    {
      "product": "C=C(Br)C1CC1(C)C",
      "barrier": 56.9,
      "reaction_energy": 7.0,
      "error": 0.6
    },
    {
      "product": "Br.C=C=CCC(=C)C",
      "barrier": 63.1,
      "reaction_energy": 34.5,
      "error": 0.6,
      "type": "loss of hydrogen bromide"
    },
    {
      "product": "C/C(Br)=C/[C@@H]1C[C@H]1C",
      "barrier": 72.6,
      "reaction_energy": 7.8,
      "error": 0.6
    },
    {
      "product": "C=C(C)C/C(Br)=C/C",
      "barrier": 78.3,
      "reaction_energy": 0.2,
      "error": 0.6
    }
  ]
}

{
  "reactant": "C=C(F)[Si]1(Cl)CNN=C1Cl",
  "reactions_kcal_mol": [
    {
      "product": "C[C@@]1(F)[C@@]2(Cl)N=NC[Si@@]12Cl",
      "barrier": 60.0,
      "reaction_energy": 34.1,
      "error": 0.7
    },
    {
      "product": "[C-]#[N+]NC[Si](Cl)(Cl)C(=C)F",
      "barrier": 60.7,
      "reaction_energy": -1.3,
      "error": 0.7
    },
    {
      "product": "C=C(F)[Si@@]1(Cl)CN=N[C@@H]1Cl",
      "barrier": 86.7,
      "reaction_energy": 9.4,
      "error": 1.0,
      "type": "[1,3] hydrogen shift"
    }
  ]
}

{
  "reactant": "CC1CN=C(O)SC1=O",
  "reactions_kcal_mol": [
    {
      "product": "CC1CNC(=O)SC1=O",
      "barrier": 34.7,
      "reaction_energy": -11.3,
      "error": 0.6,
      "type": "[1,3] hydrogen shift"
    },
    {
      "product": "CC(CN=C=O)C(=O)S",
      "barrier": 51.0,
      "reaction_energy": 0.4,
      "error": 0.6
    },
    {
      "product": "CC(CN=C=O)C(O)=S",
      "barrier": 56.3,
      "reaction_energy": 1.8,
      "error": 0.6
    },
    {
      "product": "CC(=C=O)C/N=C(/O)S",
      "barrier": 57.5,
      "reaction_energy": 30.8,
      "error": 0.6
    },
    {
      "product": "C=NC(O)=S.CC=C=O",
      "barrier": 59.2,
      "reaction_energy": 50.7,
      "error": 0.6,
      "type": "retro-[4+2] cycloaddition"
    },
    {
      "product": "CC(=C=O)CNC(O)=S",
      "barrier": 66.0,
      "reaction_energy": 16.5,
      "error": 0.6
    },
    {
      "product": "CC1=C(O)SC(O)=NC1",
      "barrier": 73.5,
      "reaction_energy": 16.3,
      "error": 0.7,
      "type": "[1,3] hydrogen shift"
    }
  ]
}

{
  "reactant": "CC(F)(Cl)N[SiH2]N",
  "reactions_kcal_mol": [
    {
      "product": "C/C(F)=N/[SiH2]N.Cl",
      "barrier": 17.8,
      "reaction_energy": 11.3,
      "error": 0.5,
      "type": "loss of hydrogen chloride"
    }
  ]
}

{
  "reactant": "BC/C=C\\F.N#CNC(O)S",
  "reactions_kcal_mol": [
    {
      "product": "BCC[C@@H](F)N=C=N[C@@H](O)S",
      "barrier": 36.0,
      "reaction_energy": -18.1,
      "error": 0.8,
      "type": "addition"
    },
    {
      "product": "BC[C@@H](CF)N=C=N[C@H](O)S",
      "barrier": 36.8,
      "reaction_energy": -14.3,
      "error": 0.8,
      "type": "addition"
    }
  ]
}

{
  "reactant": "C=CN1CC=C(C(C)=O)C1=C",
  "reactions_kcal_mol": [
    {
      "product": "CC(=O)C1=CC[N+]2=CCC[C-]12",
      "barrier": 47.3,
      "reaction_energy": 19.5,
      "error": 0.8,
      "type": "ring closure (ring of 5)"
    },
    {
      "product": "C=C1/C(=C(\\C)[O-])C=C/[N+]1=C\\C",
      "barrier": 50.0,
      "reaction_energy": 18.1,
      "error": 2.1,
      "type": "[1,4] hydrogen shift"
    },
    {
      "product": "C=C1/C(=C(/C)[O-])C2CC=[N+]1C2",
      "barrier": 63.4,
      "reaction_energy": 56.8,
      "error": 2.1,
      "type": "ring closure (ring of 5)"
    },
    {
      "product": "C=CC1(C(C)=O)CC=NC1=C",
      "barrier": 64.8,
      "reaction_energy": 0.8,
      "error": 2.1,
      "type": "[3,3] sigmatropic shift"
    }
  ]
}

{
  "reactant": "C/C=C/C1C=C1.CC(=O)C(F)Cl",
  "reactions_kcal_mol": [
    {
      "product": "C=C[C@@H](C1C=C1)[C@@](C)(O)[C@@H](F)Cl",
      "barrier": 32.5,
      "reaction_energy": -10.4,
      "error": 0.9,
      "type": "addition"
    },
    {
      "product": "C/C=C/[C@@H]1C[C@H]1O/C(C)=C(/F)Cl",
      "barrier": 33.8,
      "reaction_energy": -25.7,
      "error": 0.9,
      "type": "addition"
    }
  ]
}

{
  "reactant": "NNC1=NC1.O=C=CP(O)S",
  "reactions_kcal_mol": [
    {
      "product": "NNC1(OP(S)C=C=O)CN1",
      "barrier": 14.7,
      "reaction_energy": -18.9,
      "error": 0.8,
      "type": "addition"
    }
  ]
}

{
  "reactant": "CC#CC(F)Cl.CC(S)C(=N)S",
  "reactions_kcal_mol": [
    {
      "product": "C/C=C(/NC(=S)[C@@H](C)S)[C@H](F)Cl",
      "barrier": 26.8,
      "reaction_energy": -42.6,
      "error": 0.8,
      "type": "addition"
    },
    {
      "product": "C/C=C(/N/C(S)=C(\\C)S)C(F)Cl",
      "barrier": 38.1,
      "reaction_energy": -30.6,
      "error": 0.8,
      "type": "addition"
    },
    {
      "product": "CC(=C=C(F)Cl)[C@@](N)(S)[C@@H](C)S",
      "barrier": 44.6,
      "reaction_energy": -13.0,
      "error": 0.8,
      "type": "addition"
    },
    {
      "product": "C/C=C(/SC(=N)[C@@H](C)S)[C@H](F)Cl",
      "barrier": 57.6,
      "reaction_energy": -36.9,
      "error": 0.8,
      "type": "addition"
    },
    {
      "product": "C/C(=C/[C@@H](F)Cl)S[C@@H](C)C(=N)S",
      "barrier": 59.6,
      "reaction_energy": -38.6,
      "error": 2.2,
      "type": "addition"
    }
  ]
}